Computed reactions and their energies (gas phase, no zero-point energy; from a machine-learned potential, ±2 kcal/mol)

{
  "reactant": "C[C@H]1NC(C)(C)[C@]1(Br)N=S",
  "reactions_kcal_mol": [
    {
      "product": "CC(C)=NC(C)/C(Br)=N\\S",
      "reaction_energy": -25.4
    },
    {
      "product": "CC(C)=[NH+]C(C)/C(Br)=N/[S-]",
      "reaction_energy": -3.6,
      "type": "ring opening"
    },
    {
      "product": "C/C=[NH+]/C(C)(C)/C(Br)=N/[S-]",
      "reaction_energy": 2.6,
      "type": "ring opening"
    },
    {
      "product": "C=CNC(C)(C)/C(Br)=N/S",
      "reaction_energy": -24.5
    }
  ]
}